Computed reactions, easiest found (electronic energies, gas phase; products apart; closed-shell steps only; from a machine-learned potential, ±3 kJ/mol)

reaction, barrier, reaction energy (kJ/mol)
CO/C=C(\Cl)C(S)ON -> CO/C=C(\Cl)C=S.NO | 173 | 42
CCC/C(=C\CS)C(C)N -> CCC[C@@H]([C@@H](C)N)[C@H]1CS1 | 239 | -2
CCC/C(=C\CS)C(C)N -> CCC[C@@]1(CCS)N[C@@H]1C | 321 | 38